[R]C=CCCl with cyanide (substitution at carbon): calculated barriers against R (gas phase, electronic energies; relative to the pair in contact; products in contact; lowest routes found; from a machine-learned potential, ±3 kJ/mol)

R = propargyl: C#CC/C=C/CCl.[C-]#N → C#CC/C=C/CC#N.[Cl-]

| R | barrier (kJ/mol) | reaction energy (kJ/mol) |
|---|---|---|
| silyl | 43 | -166 |
| methoxymethyl | 54 | -149 |
| H | 54 | -157 |
| chloromethyl | 55 | -145 |
| isopropenyl | 55 | -147 |
| propargyl | 60 | -155 |
| trimethylsilyl | 61 | -150 |